Computed reactions, easiest found (gas phase, electronic energies; from a machine-learned potential, ±0.6 kcal/mol)

product, reaction energy, barrier (kcal/mol)

CC(=C=O)C1(C)CS1
C/C(C=O)=C(\C)C=S	-2.6	36.1
CC(=C=O)C(C)C=S	3.8	44.5
C=C(CS)C(C)=C=O	1.1	46.4
CC1=C(C)C(=O)CS1	-31.9	55.1  ([1,3] shift of a group)
CC(=S)CC(C)=C=O	0.3	57.9